Computed activation energies (gas phase, electronic energies; relative to separate molecules; closed-shell steps only; ±0.8 kcal/mol)

Start: CO.C[Si](C)(Cl)CC1CCC1

| product | barrier (kcal/mol) | kind |
|---|---|---|
| CC.C[Si](O)(Cl)CC1CCC1 | 90.8 |  |